Calculated barriers (electronic energies, gas phase)

From C=C[C@@]1(Cl)CO[C@H](O)N=N1
1. C[C@@H]1N2N=C(O)OC[C@]12Cl; Ea = 36.1 ± 0.7 kcal/mol
2. C=CC(Cl)(COC=O)N=N; Ea = 41.4 ± 0.7 kcal/mol
3. C=CC(Cl)(CO)/N=N\C=O; Ea = 47.8 ± 0.7 kcal/mol
4. C=CC(Cl)(C=O)N/N=C/O; Ea = 63.8 ± 0.7 kcal/mol
5. C#C.OC1NN=C(Cl)CO1; Ea = 68.2 ± 0.7 kcal/mol


From CCCCOCS
1. C=S.CCCCO; Ea = 39.9 ± 0.5 kcal/mol
2. C=CCC.OCS; Ea = 71.2 ± 0.5 kcal/mol


From CNC(C)N=C=S
1. CC1N=C([S-])[NH+]1C; Ea = 28.9 ± 0.5 kcal/mol
2. CN/C(C)=N/C=S; Ea = 58.6 ± 0.5 kcal/mol
3. CC1N=C(S)CN1; Ea = 77.3 ± 0.5 kcal/mol


From C=NP(CC(C)C)#[N+][O-]
1. CC(C)CN1OCN=P1; Ea = 22.8 ± 2.1 kcal/mol
2. C#N.CC(C)C/P=N/O; Ea = 28.1 ± 2.1 kcal/mol
3. C=C(C)C.CN=P#[N+][O-]; Ea = 41.1 ± 2.1 kcal/mol


From N/C=C(/COC(=S)S)[PH]#[N+][O-]
1. N[C@@H]1SC(=S)OC[C@H]1[PH]#[N+][O-]; Ea = 34.1 ± 2.2 kcal/mol
2. N/C=C(COC(=S)S)\P=N\O; Ea = 37.9 ± 2.1 kcal/mol
3. N/C=C(COC(=S)S)\P=[NH+]\[O-]; Ea = 39.0 ± 2.1 kcal/mol
4. N/C=C(/CO)[PH]#[N+][O-].S=C=S; Ea = 40.0 ± 2.1 kcal/mol
5. N[C@@H]1S[C@@H](S)OCC1=P#[N+][O-]; Ea = 41.0 ± 2.1 kcal/mol
6. N/C=C1/COC(S)(S)P1#[N+][O-]; Ea = 41.8 ± 2.2 kcal/mol
7. NCC1([PH]#[N+][O-])COC(=S)S1; Ea = 56.8 ± 2.1 kcal/mol


From CC(=O)C(F)=S
1. CC1(F)OC1=S; Ea = 50.2 ± 0.5 kcal/mol
2. CC1(F)SC1=O; Ea = 57.8 ± 0.4 kcal/mol
3. C[C@@]12O[C@]1(F)S2; Ea = 60.1 ± 0.4 kcal/mol
4. C=C([O-])C(F)=[SH+]; Ea = 60.8 ± 2.1 kcal/mol
5. C=C(O)C(F)=S; Ea = 69.8 ± 0.5 kcal/mol


From C[C@@]1(S)SC[C@@H]1F
1. CC(=S)C(F)CS; Ea = 41.8 ± 0.5 kcal/mol
2. C=C(S)C(F)CS; Ea = 51.6 ± 2.1 kcal/mol
3. C=CF.CC(=S)S; Ea = 65.5 ± 2.1 kcal/mol
4. CC1(S)C=CS1.F; Ea = 68.3 ± 0.5 kcal/mol


From C1=C2NCCC2C1
1. C=CC1=CCCN1; Ea = 27.5 ± 0.5 kcal/mol
2. [C-]1=CCC2CC[NH+]12; Ea = 64.2 ± 2.1 kcal/mol
3. C1CC2CCC2=N1; Ea = 73.9 ± 0.6 kcal/mol
4. CCNC1=CC=C1; Ea = 109.7 ± 0.6 kcal/mol